Loss of ethanol, calculated (gas phase, no zero-point energy; products apart; closed-shell steps only; machine-learned potential)

(barrier, reaction energy; eV)
C=NCC(C)(N)OCC → C=NCC(C)=N.CCO: 2.34 ± 0.03, 0.68 ± 0.03
CCO/C(=N\O)NC → CCO.CN=C=NO: 2.53 ± 0.02, 1.34 ± 0.02
CCOC(N)(C#N)OS → CCO.N#CC(=N)OS: 2.56 ± 0.03, 0.70 ± 0.03
CC(CCO)PC(N)N → C/C=P\C(N)N.CCO: 3.91 ± 0.09, 1.00 ± 0.03